Loss of ethylene, calculated (gas phase, no zero-point energy; products apart; closed-shell steps only; from a machine-learned potential, ±2 kJ/mol)

(barrier, reaction energy; kJ/mol)
CC[C@@H]1C=NN[C@H]1F → C=C.FC1C=CNN1: 283, 159
C=C[SiH2]N(C)N → C=C.CN1N[SiH2]1: 291, 136
CCN(C)[C@@H]1CC[C@H](C)O1 → C=C.CN[C@@H]1CC[C@H](C)O1: 300, 88
CCOCCC(=O)C(C)=O → C=C.CC(=O)C(=O)CCO: 301, 73
CCSC[C@@H](O)[C@@H](C)CN → C=C.C[C@@H](CN)[C@H](O)CS: 319, 103
CCSCC(Cl)OC → C=C.COC(Cl)CS: 324, 105